[1,5] shift of a group: 12 computed examples (electronic energies, gas phase; closed-shell steps only)

barrier in kJ/mol
C=C(C)/C=C/CC(=O)Cl → C=C/C=C(/C)CC(=O)Cl: 316 ± 3
N=c1cc[nH]s1 → N=C/C=C1/NS1: 182 ± 2
O=C1COc2cccn21 → O=C1COC12C=CC=N2: 222 ± 3
NC1N=C(C=O)N=C1Cl → NC1(Cl)C=NC(C=O)=N1: 150 ± 3
CC(=O)C(=O)/N=C\NN → CC(=O)/C(=N/C=N)ON: 333 ± 9
CC1=CSC/C1=C/O → C/C(C=S)=C1/CC1O: 233 ± 3
CCN(OC)C(C)N=S → CCN([O-])C(C)/N=[S+]\C: 235 ± 9
NC1C=C(Cl)C(=S)C1 → NSC1=C(Cl)C=CC1: 297 ± 2
C/N=c1/sonc1S → CN1S/C1=C(/S)N=O: 190 ± 2
CC(=O)C1C=CC(C2CC2)=[NH+]1 → CC(=O)[NH+]1C=CC=C1C1CC1: 132 ± 3
C=C1CNC=C1CCl → N=CC(CCl)=C1CC1: 270 ± 2
CC(=C=C=C=O)C(O)Cl → C/C(C#CC(=O)O)=C\Cl: 244 ± 3